[R]CS with ozone: calculated barriers against R (electronic energies, gas phase; relative to separate molecules; lowest routes found; from a machine-learned potential)

R = mercapto: O=[O+][O-].SCS → O=[S+]CS.[O-]O

barrier, kcal/mol
CS.O=[O+][O-] → C[S+]=O.[O-]O: 8.1 ± 0.4
CCCS.O=[O+][O-] → CCC[S+]=O.[O-]O: 8.2 ± 0.5
C=CCS.O=[O+][O-] → C=CC[S+]=O.[O-]O: 9.3 ± 0.5
O=[O+][O-].SCc1ccncc1 → O=[S+]Cc1ccncc1.[O-]O: 9.3 ± 0.8
O=[O+][O-].SCC1CCC1 → O=[S+]CC1CCC1.[O-]O: 9.9 ± 0.6
COC(=O)CS.O=[O+][O-] → COC(=O)C[S+]=O.[O-]O: 10.4 ± 0.7
O=[O+][O-].SCS → O=[S+]CS.[O-]O: 10.6 ± 0.5
O=CCS.O=[O+][O-] → O=CC[S+]=O.[O-]O: 10.7 ± 0.5
O=[O+][O-].SCBr → O=[S+]CBr.[O-]O: 10.9 ± 0.5
O=[O+][O-].SCc1ccccc1 → O=[S+]Cc1ccccc1.[O-]O: 10.9 ± 0.8
O=C(O)CCS.O=[O+][O-] → O=[S+]CCC(=O)O.[O-]O: 11.8 ± 0.7
FC(F)(F)CS.O=[O+][O-] → O=[S+]CC(F)(F)F.[O-]O: 12.0 ± 0.8
CC(=O)CS.O=[O+][O-] → CC(=O)C[S+]=O.[O-]O: 12.2 ± 0.6
FCS.O=[O+][O-] → O=[S+]CF.[O-]O: 12.9 ± 0.6
FC(F)(F)OCS.O=[O+][O-] → O=[S+]COC(F)(F)F.[O-]O: 13.0 ± 0.9
FC(F)CS.O=[O+][O-] → O=[S+]CC(F)F.[O-]O: 13.2 ± 0.7
CC(=O)NCS.O=[O+][O-] → CC(=O)NC[S+]=O.[O-]O: 13.4 ± 0.7
CC(=O)OCS.O=[O+][O-] → CC(=O)OC[S+]=O.[O-]O: 14.4 ± 0.7